Calculated barriers for different R in [R]C#N with methylborane (addition) (electronic energies, gas phase; relative to separate molecules; lowest routes found)

R = 4-cyanophenyl: BC.N#Cc1ccc(C#N)cc1 → CBN=Cc1ccc(C#N)cc1

barrier, reaction energy (kcal/mol)
- fluoro  2.3 ± 0.3  -65.5 ± 0.3
- cyclobutyl  3.6 ± 0.6  -37.4 ± 0.6
- ethyl  4.5 ± 0.4  -37.0 ± 0.4
- methylsulfonyl  4.7 ± 0.6  -50.7 ± 0.6
- 4-cyanophenyl  5.0 ± 0.8  -42.4 ± 0.8
- cyanomethyl  5.4 ± 0.5  -43.4 ± 0.5
- 2-hydroxyethyl  6.6 ± 0.5  -36.2 ± 0.5
- methoxycarbonyl  7.3 ± 0.6  -46.4 ± 0.6
- trimethylsilyl  7.7 ± 0.6  -26.3 ± 0.6
- dihydroxyboryl  12.9 ± 0.5  -30.6 ± 0.5